Isomers by computed energy, kcal/mol (gas phase, electronic energies; best shapes found; ±0.6 kcal/mol)

isomer,energy
C#COC(Cl)/C=N/C,0
C#CO[C@@H](Cl)[C@H]1CN1,10
C#COC(Cl)/C=[NH+]/[CH2-],29

isomer,energy
CC(Br)C=O,0
CO/C=C/Br,22
BrC1COC1,24
C[OH+]/C=[C-]/Br,98

isomer,energy
c1nc2c([nH]1)CCO2,0
O=CCC1=NCN=C1,0
C1N=C2CCOC2=N1,2
c1nc2c([nH]1)OCC2,2

isomer,energy
C[C@@]12[SiH2]CC[C@]1(C(F)=S)S2,0
C=C[SiH2]C(=C)C(=S)C(F)S,30
C=C[SiH2]C1(C)S/C1=C(\F)S,34

isomer,energy
COC/C(=C/N)C(C)=N,0
COC/C(C=N)=C(/C)N,4
C=C(N)/C(=C\N)COC,8
COCC1=C(N)CC1N,19
CO[C@@H]1/C(=C(\C)N)[C@@H]1N,32

isomer,energy
O=C(O)/C=C\Br,0
O=C1OC1CBr,25
OC1=CC(Br)O1,37
OC(O)=C=CBr,39

isomer,energy
CC[C@@H](O)[C@@H](F)CC,0
COC[C@H](C)[C@H](C)F,12
CC[C@@H](OC)[C@H](C)F,12

isomer,energy
CCC(Br)(C=O)CC,0
CCC(C)(C=O)CBr,0
CCC(C)(Br)CC=O,0

isomer,energy
CC=C=C(N[SiH3])C(=N)N,0
CC#CC(N[SiH3])=C(N)N,4
CC=C=C([N-][SiH3])C(N)=[NH2+],22
CC1=C=C(C(N)N)N[SiH2]1,23
CC#C/C(N[SiH3])=C(/[NH-])[NH3+],44

isomer,energy
CC1(C)CC(N)(N)CC(F)O1,0
CC(C)(C)OC(F)CC(=N)N,3
CC(C)=CC(N)(N)CC(O)F,15